Calculated barriers (gas phase, electronic energies; relative to the pair in contact; ±0.8 kcal/mol)

C=C[O-].CCCCBr
1. C=COCCCC.[Br-]; barrier 7.2 kcal/mol  (substitution at carbon)
2. C=CCC.C=CO.[Br-]; barrier 13.1 kcal/mol  (loss of bromide)
3. CC1CC1.CC=O.[Br-]; barrier 39.0 kcal/mol  (loss of bromide)
4. C=COCCCBr.[CH3-]; barrier 79.7 kcal/mol  (substitution at carbon)

---

COc1ccc(C(C)Br)cc1.[BH4-]
1. B.CCc1ccc(OC)cc1.[Br-]; barrier 18.7 kcal/mol  (loss of bromide)
2. B.C/C=C1\C=CC(OC)=CC1.[Br-]; barrier 29.8 kcal/mol  (loss of bromide)
3. CCBr.[BH3-]c1ccc(OC)cc1; barrier 76.8 kcal/mol
4. [BH3-][C@@]1([C@H](C)Br)C=CC(OC)=CC1; barrier 81.7 kcal/mol  (addition)